Calculated reactions, lowest barriers found (gas phase, electronic energies; products apart; from a machine-learned potential, ±0.02 eV)

reaction, reaction energy, barrier (eV)
COC(CN)OC=O>>CO[C@H]1CN[C@H](O)O1  0.15  1.84
COC(CN)OC=O>>CO/C=C\N.O=CO  0.72  1.88
COC(CN)OC=O>>COC(O)CN.[C-]#[O+]  0.27  2.90
COC(CN)OC=O>>C=N.COCOC=O  1.17  4.84